Lowest calculated barriers found (gas phase, electronic energies; products apart)

# C=C1C(S)N1CC
1. CC/N=C1\CC1S; barrier 30.3 ± 2.1 kcal/mol, reaction energy -5.1 ± 0.5 kcal/mol  ([1,3] shift of a group)
2. CC/N=C(\C)C=S; barrier 32.2 ± 2.1 kcal/mol, reaction energy -29.5 ± 0.5 kcal/mol
3. C=C(C=S)NCC; barrier 34.7 ± 2.1 kcal/mol, reaction energy -30.3 ± 0.5 kcal/mol
4. CC/N=C(/C)C=S; barrier 42.3 ± 2.1 kcal/mol, reaction energy -26.2 ± 0.5 kcal/mol
5. C=C(CS)/N=C\C; barrier 43.3 ± 2.1 kcal/mol, reaction energy -26.7 ± 0.5 kcal/mol
6. C=CN(C=S)CC; barrier 47.3 ± 0.5 kcal/mol, reaction energy -36.5 ± 0.5 kcal/mol
7. C=C.CC1=NC1S; barrier 52.1 ± 0.5 kcal/mol, reaction energy +14.6 ± 0.5 kcal/mol  (loss of ethylene)